[1,5] hydrogen shift, calculated reaction energy (gas phase, no zero-point energy; closed-shell steps only; machine-learned potential)

(reaction energy; kJ/mol)
[BH3-]O[S+](C)c1ccccc1 → BO[S+](C)C1=C[CH-]C=CC1: 28 ± 3
C/C(O)=C1/C=CC1 → C=C(O)C1=CCC1: -9 ± 1
C=C(F)C1=NCOC(OO)S1 → C/C(F)=C1\N=COC(OO)S1: -29 ± 3
NC1=C=CCN=C1C=O → [NH3+]C1=C=CC=N/C1=C/[O-]: -39 ± 3
C/C=N/C(O)=C(/C)S → C=C/N=C(/O)C(C)S: -17 ± 2
c1coc(C2CN2)c1 → C1=C/C(=C2/CN2)OC1: 117 ± 2
C#CC(=S)/C=C\N → C#C/C(S)=C/C=N: 40 ± 2
C/C=C(O)\C=C/S → C=C/C(O)=C\CS: 4 ± 2
C=C=NC(=S)CC(C)=O → C#C/N=C(\S)CC(C)=O: 36 ± 3
Fc1ccc(C2CN2)cc1 → FC1C=CC(=C2CN2)C=C1: 150 ± 3
COC1=CC(=N)C(=O)N1O → COC1=[N+]([O-])C(=O)C(N)=C1: 36 ± 3
C=C1C(Cl)=CC1F → CC1=C(Cl)C=C1F: 140 ± 2
C/N=C(/C=O)C(C)=O → C=N/C(C=O)=C(/C)O: -15 ± 2
CC1=NC=NCCN1N → CC1N=CN=CCN1N: 56 ± 3
BS/C(=N\CO)SC → [BH3-]/[S+]=C(\N=C\O)SC: 52 ± 2
C=C=C(C=C)C1=CC1 → C#CC(C=C)=C1CC1: -56 ± 1
CC#CC#CCCCl → CC=C=C=C=CCCl: 44 ± 2
c1ccc(CC2CN2)cc1 → C1=CC=CCC=1CC1CN1: 319 ± 3